Computed reactions, easiest found (electronic energies, gas phase; reactants and products apart; closed-shell steps only; from a machine-learned potential)

C=C1C=CN=N1.N/N=C(/N)C=O

| product | barrier (kcal/mol) | reaction energy (kcal/mol) |
|---|---|---|
| N/N=C(/N)[C@@H]1OCC2=C[C@@H]1N=N2 | 34.2 ± 0.9 | 29.3 ± 0.8 |
| C=C1NN=CC1N/C(C=O)=N/N | 50.2 ± 0.8 | -15.2 ± 0.8 |


C/C(Cl)=C(/C)O/C=C/O

| product | barrier (kcal/mol) | reaction energy (kcal/mol) |
|---|---|---|
| C=C=C(C)Cl.O=CCO | 61.2 ± 0.6 | 20.0 ± 0.6 |


CC1=C(Cl)C(O)=CC1

| product | barrier (kcal/mol) | reaction energy (kcal/mol) |
|---|---|---|
| CC1C=CC(O)=C1Cl | 32.0 ± 0.6 | 2.1 ± 0.6 |
| CC1=CCC(O)=C1Cl | 34.3 ± 0.6 | -0.1 ± 0.6 |
| CC1=C(Cl)C(=O)CC1 | 64.0 ± 0.6 | -12.9 ± 0.6 |
| C=C1CCC(O)=C1Cl | 78.6 ± 0.6 | -0.8 ± 0.6 |


CBC(C)(OOC)C(C)=N

| product | barrier (kcal/mol) | reaction energy (kcal/mol) |
|---|---|---|
| BC.C=C(OOC)C(C)=N | 32.7 ± 0.7 | 30.9 ± 0.7 |
| CBC(C)(OCO)C(C)=N | 66.7 ± 2.1 | -58.0 ± 0.7 |


NS/C(C(=O)F)=C(\F)Cl

| product | barrier (kcal/mol) | reaction energy (kcal/mol) |
|---|---|---|
| [O-]/C(F)=C1\S[NH2+]C1(F)Cl | 45.9 ± 0.6 | 39.9 ± 0.6 |
| NSC1=C(F)OC1(F)Cl | 48.9 ± 0.6 | 30.7 ± 0.6 |
| N=S.OC(F)=C=C(F)Cl | 69.6 ± 2.1 | 77.3 ± 2.1 |
| N=[S+]/C(=C(/[O-])F)C(F)Cl | 80.7 ± 2.1 | 13.5 ± 0.6 |
| NS/C(F)=C(/Cl)C(=O)F | 90.0 ± 0.6 | -0.3 ± 0.6 |


C[C@@]1(N)NS[C@@]2(Br)C[C@@]12C=O

| product | barrier (kcal/mol) | reaction energy (kcal/mol) |
|---|---|---|
| CC1(N)NSC(Br)=C/C1=C\O | 58.5 ± 0.8 | -5.6 ± 0.8 |
| CC(=N)[C@]1(C=O)C[C@]1(Br)SN | 63.7 ± 0.8 | 11.7 ± 0.8 |
| C[C@@]1(N)NS[C@@H](Br)CC1=C=O | 67.1 ± 0.8 | -8.8 ± 0.8 |
| C=C1NS[C@@]2(Br)C[C@@]12C=O.N | 70.3 ± 0.8 | 23.7 ± 0.8 |


C=C1OCSCC1=O

| product | barrier (kcal/mol) | reaction energy (kcal/mol) |
|---|---|---|
| C1OC2=C(CS1)OC2 | 59.0 ± 0.6 | 32.3 ± 0.6 |
| C=C(O)C(=C)OC=S | 62.6 ± 0.6 | 13.8 ± 0.6 |
| C=C1OCSC=C1O | 65.4 ± 0.6 | 4.4 ± 0.6 |
| CC1=C([O-])C=[S+]CO1 | 78.4 ± 0.6 | 24.1 ± 0.6 |
| C#CC(=O)CSCO | 81.1 ± 0.6 | 25.6 ± 0.6 |


ClCC1C[SiH2]1.S/C=C1/CO1

| product | barrier (kcal/mol) | reaction energy (kcal/mol) |
|---|---|---|
| S/C=C1/CO[SiH2]C(CCl)C1 | 34.6 ± 0.7 | -99.6 ± 0.7 |
| S/C=C/CO[Si@@H]1C[C@H]1CCl | 39.5 ± 0.7 | -69.9 ± 0.7 |


C/C=C(\C)C(CC)CCN

| product | barrier (kcal/mol) | reaction energy (kcal/mol) |
|---|---|---|
| C=CC(CC)/C(C)=C/C.N | 76.0 ± 0.7 | 14.8 ± 0.7 |
| C.C=C(CCN)/C(C)=C/C | 97.2 ± 2.1 | 17.3 ± 0.7 |
| C.CC=C=C(CC)CCN | 108.3 ± 2.1 | 31.0 ± 0.7 |
| C[C@@H]1[C@H](CCN)CC[C@H]1C | 109.4 ± 0.7 | -12.9 ± 0.7 |


O=C1CNC1=S

| product | barrier (kcal/mol) | reaction energy (kcal/mol) |
|---|---|---|
| O=C1CN=C1S | 48.0 ± 0.4 | 8.5 ± 0.4 |
| OC1=CNC1=S | 96.1 ± 0.5 | 26.7 ± 0.5 |


C#CC(CS)C(=O)O

| product | barrier (kcal/mol) | reaction energy (kcal/mol) |
|---|---|---|
| C=C=CCS.O=C=O | 43.8 ± 0.6 | -7.7 ± 0.6 |
| C=C=CC(=O)O.C=S | 44.1 ± 0.6 | 23.8 ± 0.6 |
| C#CC1CSC1(O)O | 45.9 ± 0.6 | 19.6 ± 0.6 |
| C#CC1CSC1=O.O | 55.6 ± 0.6 | 19.1 ± 0.6 |
| C=C1SCC1C(=O)O | 68.9 ± 2.1 | -17.3 ± 0.6 |


CC(O)/C=C1/CC=NC1=O

| product | barrier (kcal/mol) | reaction energy (kcal/mol) |
|---|---|---|
| C/C(O)=C\C1=C(O)N=CC1 | 38.3 ± 0.7 | 5.3 ± 0.7 |
| CC(O)C=C=CCN=C=O | 62.0 ± 2.1 | 22.2 ± 0.7 |
| CC=C=C1CC=NC1=O.O | 71.8 ± 0.7 | 24.9 ± 0.7 |
| CC1C=C(CC=N)C(=O)O1 | 73.8 ± 0.7 | -10.7 ± 0.7 |
| C=C1CC=NC1=O.CC=O | 93.5 ± 0.7 | 16.2 ± 0.7 |